Calculated relative energies of isomers, kcal/mol (gas phase, electronic energies; best shapes found; machine-learned potential, ±0.6 kcal/mol)

C/C=C/C#CC(=O)C1(C)CS1  0
C/C=C/C#CC(=O)/C(C)=C\S  1
C=C(CS)C(=O)C#C/C=C/C  5
C/C=C/C#CC(=O)C(C)C=S  6
CC=C=C=C=C(O)C1(C)CS1  28
C[C@@H]1C2=C=C([C@@]3(C)CS3)O[C@H]21  69

---

CC1=CC[SiH2]C1=O  0
CC(=C=O)C1C[SiH2]1  36
CC1=C(O)[Si@@H]2C[C@H]12  46
C[C@@H]1[C]O[Si@H]2C[C@@H]12  53

---

CC[C@H]1CC[C@@]1(C)OC=O  0
C=C1O[C@H](O)CC[C@H]1CC  0
C[C@@]12CC[C@@H]1CC[C@@H](O)O2  3
C[C@@H]1CC/C=C\C[C@@H](O)O1  5
C[C@@]1(O)CC[C@@H]1CCC=O  11
C=CCCC(O)OC(=C)C  19

---

C[C@H]1C(N=C=O)[C@@H]1C  0
C[C@@H]1[C@H](C)[C@@H]1N=C=O  1
C[C@@H]1CCN2C(=O)[C@@H]12  15
C=C[C@@H](C)[C@H]1NC1=O  29
C=C[C@@H](C)[C@H]1N=C1O  38
C/C=C\CC1(O)C=N1  41
C/C=C/CN1C=C1O  80

---

FC1CCCPC1  0
CC1(F)CCCP1  4
C=C(C)PCCF  24
CC(=P)CCCF  25

---

C=C(O)N([SiH2]C)[SiH2]C  0
C[SiH2]N(C[SiH3])C(C)=O  11
C=C(O)N(C[SiH3])[SiH2]C  34
C=C([O-])[NH+](C[SiH3])[SiH2]C  52
C[SiH-]/[N+](C[SiH3])=C(\C)O  62